Calculated reaction energies (electronic energies, gas phase; products apart; ±0.2 kcal/mol)

reaction, reaction energy (kcal/mol)
C=NF>>C#N.F  -41.6
C=NF>>N=CF  -46.2
C=NF>>[C-]#[N+]F.[H][H]  69.4